Isomers, calculated energies in kcal/mol (electronic energies, gas phase; best shapes found)

C=C(C)C#CC(=S)OC  0
CO/C=C(\C)C#CC=S  10 ± 1
C=C(C#CC=S)COC  17 ± 1
COCC(C)=C=C=C=S  20 ± 1
C=C(COC)C1=CC1=S  21 ± 1
CO/C=C(\C)C1=C=C1S  42 ± 1
C=[O+]C/C(C)=C/C#C[S-]  52 ± 2
C=[O+]CC(C)=C=C=C[S-]  66 ± 2

CC(C)(N)NS  0
CC(C)(S)NN  12 ± 1
CC(C)([NH3+])[N-]S  47 ± 1

C[C@@]1(O)ON=C[C@@H]1O  0
CC(=O)C(O)/C=N/O  4 ± 1
CC(=O)C(O)CN=O  20 ± 1
C=C(O)C(O)CN=O  32 ± 1

C=NCC(=O)C(C)CC  0
CC/C(C)=C1\CCNO1  30 ± 1
CC/C(C)=C1/CCNO1  30 ± 1
C=NOC(=C)C(C)CC  37 ± 1

CC[C@@H]1S[C@@]1(C)CN  0
CCC(S)/C(C)=C\N  2 ± 1
CC[C@@H](S)[C@@H](C)C=N  3 ± 1

CC[Si]1(N)CCCC1  0
C=C[SiH](CC)CCN  47 ± 1
CC[Si]1(CCN)CC1  54 ± 1
CC[Si]1(CC)[CH-]C[NH2+]1  77 ± 1

CSC1CC1=C=N  0
CSC1=C([C]N)C1  33 ± 1
C=C([C]N)[C]SC  47 ± 1

C/N=C(\Br)C(C)[SiH3]  0
CN(C)/C(Br)=C/[SiH3]  14 ± 1
C[N+](C)=C(Br)C[SiH2-]  45 ± 1

C/C(O)=N/C(=O)OCC(C)C  0
CC(C)COC(=O)CC(=N)O  7 ± 1
C=C(O)NC(=O)OCC(C)C  10 ± 1
C=C([OH2+])/N=C(\[O-])OCC(C)C  70 ± 1

CC1=C[C@@H](C)[C@H](C)O1  0
C=CC(C)CC(C)=O  4 ± 1
CC(=O)C1[C@@H](C)[C@@H]1C  5 ± 1
CC(=O)[C@@H]1[C@H](C)[C@@H]1C  8 ± 1
C=CC(C)/C=C(/C)O  13 ± 1
C=C(O)C1[C@@H](C)[C@@H]1C  20 ± 1